Calculated reactions (gas phase, no zero-point energy; relative to separate molecules; closed-shell steps only; machine-learned potential)

C=CO[C@@]1(C)C[C@H]1O
* C=C1CC1O.CC=O, barrier 54 ± 1 kcal/mol  (loss of acetaldehyde)
* C=COC(C)(C)C=O, barrier 63 ± 2 kcal/mol

* * *

C#CC(C)CN(C)CN
* C#CC(C)CNC.C=N, barrier 55 ± 1 kcal/mol
* CC1C=CNCN(C)C1, barrier 88 ± 2 kcal/mol
* C=C1CC1CN(C)CN, barrier 104 ± 1 kcal/mol
* C#C.C=CCN(C)CN, barrier 109 ± 1 kcal/mol  (loss of acetylene)

* * *

CN1CCC(C)(C)C1O
* CNCCC(C)(C)C=O, barrier 38 ± 1 kcal/mol
* C/N=C/CC(C)(C)CO, barrier 86 ± 2 kcal/mol
* CC(C)CCN(C)C=O, barrier 87 ± 1 kcal/mol

* * *

C1CC2OCN2O1
* C1=NOCC1.C=O, barrier 45 ± 1 kcal/mol  (retro-[2+2] cycloaddition)
* C=NOCCC=O, barrier 49 ± 1 kcal/mol
* C=C1NCO1.C=O, barrier 69 ± 1 kcal/mol  (loss of formaldehyde)

* * *

N=C/C=C\c1ccc(Cl)cc1
* N=C=C/C=C1\C=CC(Cl)=CC1, barrier 82 ± 2 kcal/mol  (hydrogen shift)

* * *

Cl[C@@H]1CC[C@H]2N=C12
* ClC1[C]N=CCC1, barrier 32 ± 1 kcal/mol  (ring opening)

* * *

CC#CC(N)(Cl)CN=O
* CC#CC(=N)CN=O.Cl, barrier 25 ± 1 kcal/mol  (loss of hydrogen chloride)
* C=NO.CC#CC(=N)Cl, barrier 38 ± 1 kcal/mol
* C=NOC(C)=C=C(N)Cl, barrier 38 ± 1 kcal/mol  ([3,3] sigmatropic shift)

* * *

FC1CCC([NH+]2[BH2-]C2)C1=S
* CBN[C@@H]1CC[C@H](F)C1=S, barrier 55 ± 1 kcal/mol
* C=[NH+][BH2-][C@@H]1CC[C@H](F)C1=S, barrier 66 ± 1 kcal/mol
* CCC(F)C(=S)/C=[N+]1/[BH2-]C1, barrier 107 ± 1 kcal/mol

* * *

C1=NCC2=NCN12
* C=NC1=NC=NC1, barrier 14 ± 1 kcal/mol  (ring opening)
* C=N/C=N\CC#N, barrier 49 ± 1 kcal/mol

* * *

C=C/C=N\C=O
* C/C=C\N=C=O, barrier 29 ± 1 kcal/mol  ([1,5] hydrogen shift)
* C=C=C/N=C\O, barrier 41 ± 1 kcal/mol  ([1,5] hydrogen shift)
* C=C1CN=CO1, barrier 74 ± 1 kcal/mol

* * *

COC(S)=C=S.CSC(=N)ON
* COC(=S)C(=S)C(N)(ON)SC, barrier 9 ± 1 kcal/mol  (addition)
* COC(=C=S)SC(=N)ON.CS, barrier 44 ± 1 kcal/mol

* * *

C=C1SCC=C1Cl
* C=C/C(Cl)=C1/CS1, barrier 54 ± 2 kcal/mol  ([1,5] shift of a group)
* C=CC1(Cl)SC1=C, barrier 57 ± 2 kcal/mol  ([1,3] shift of a group)
* C=CC1(Cl)CC1=S, barrier 62 ± 1 kcal/mol  ([3,3] sigmatropic shift)
* Cc1sccc1Cl, barrier 80 ± 1 kcal/mol  ([1,5] hydrogen shift)